Loss of propene, calculated barrier and reaction energy (electronic energies, gas phase; products apart; closed-shell steps only)

barrier, reaction energy in kJ/mol
C=C(C)C1(CN)CCCN1>>C=CC.NCC1=NCCC1  410 ± 3  +53 ± 3
C=C(CC)C(O)/C=C/C>>C=C(C=O)CC.C=CC  361 ± 2  +47 ± 2
CCCCC(=N)OC>>C=C(N)OC.C=CC  288 ± 2  +146 ± 2
C=CCOC1CCC1>>C=CC.O=C1CCC1  192 ± 2  -8 ± 1
C#C[SiH](O)C(=C)C>>C#C[SiH]=O.C=CC  274 ± 2  +193 ± 2
CC1=CCCCC1C(C)C>>C=CC.CC1=CCCCC1  260 ± 2  +99 ± 2
C=CCC(=C)C(O)=S>>C#CC(O)=S.C=CC  301 ± 2  +179 ± 2
C/C=C/C(O)(CO)OC>>C=CC.COC(=O)CO  334 ± 2  +7 ± 2
C=C(C)C(N)(CF)OC>>C=CC.COC(=N)CF  398 ± 3  +36 ± 3
C=CC#CC#CSCCC>>C=CC.C=CC#CC=C=S  182 ± 3  +66 ± 3
C=CCC(C)(Cl)C(C)C>>C=C(Cl)C(C)C.C=CC  262 ± 3  +98 ± 3
C=CCC(=C)SCCl>>C#CSCCl.C=CC  313 ± 2  +167 ± 2